Lowest calculated barriers found (electronic energies, gas phase; reactants and products apart; closed-shell steps only; from a machine-learned potential)

product, reaction energy, barrier (kJ/mol)

**C=C1CC1.CN1SCC1O**
CN1C(O)CSCC12CC2	-246 ± 3	135 ± 3
C=C1CCSCC(O)N1C	-259 ± 3	212 ± 3

**C[C@H]1[C@H](F)CCC1(C)C**
CC1=CCCC1(C)C.F	44 ± 3	234 ± 3  (loss of hydrogen fluoride)

**O=C=C1CC2=C(CO1)NN2**
N=C1COC(=C=O)CC1=N	-196 ± 3	99 ± 3  (ring opening)
O=C=C1CC2=[NH+][N-]C2CO1	44 ± 3	184 ± 3  ([1,2] hydrogen shift)
O=C=C1CC2N=[NH+][C-]2CO1	45 ± 3	185 ± 3  ([1,2] hydrogen shift)
[O-]C1=C2CC3=[NH+]NC31CO2	225 ± 9	300 ± 9  (ring closure (ring of 5))

**C[C@H]1C[C@@H]2O[C@@H](O)[C@]12F**
C[C@H]1C[C@H](O)[C@]1(F)C=O	-56 ± 3	174 ± 3
CC(CC=O)/C(F)=C/O	-71 ± 3	210 ± 3
C[C@H]1C=C[C@]1(F)C(O)O	-31 ± 3	277 ± 3

**CPC1=C(C)CNC(N)=C1Cl**
CPC1=C(Cl)C(N)=NCC1C	-34 ± 3	177 ± 3  ([1,5] hydrogen shift)
C=C(C)/C(PC)=C(/Cl)C(=N)N	35 ± 3	202 ± 3  (ring opening)
CPC1=C(C)C[NH2+]C([NH-])=C1Cl	137 ± 3	212 ± 3  ([1,3] hydrogen shift)
CPC1=C(C)C[N-]C([NH3+])=C1Cl	168 ± 3	227 ± 3  ([1,3] hydrogen shift)
C.C=C1CNC(N)=C(Cl)C1=P	72 ± 3	305 ± 3  (loss of methane)
CPC1=C(Cl)C(=N)NCC1C	-28 ± 3	330 ± 3  ([1,5] hydrogen shift)

**C[C@H]1OC[C@H]2S[C@H]12**
CC1[CH-][S+]=CCO1	-79 ± 2	42 ± 2  (ring opening)

**CO[SiH2]OC(O)CCO**
CO[SiH2]O.O=CCCO	42 ± 3	195 ± 3
CC[C@H](O)O[Si@@H](O)OC	-208 ± 3	287 ± 3
C=CC(O)O[SiH2]OC.O	64 ± 3	302 ± 3  (loss of water)
CO[SiH2]O/C=C\CO.O	93 ± 3	308 ± 3  (loss of water)
CO[Si@H]1O[C@@H](O)C[C@H]1O.[H][H]	61 ± 3	322 ± 3  (loss of hydrogen)
C=O.OCCC(O)O[SiH3]	228 ± 3	328 ± 3  (loss of formaldehyde)
CO[SiH2]OC(CO)CO	23 ± 3	347 ± 3
CCO.CO[SiH2]OC=O	21 ± 3	362 ± 3  (loss of ethanol)
C=O.CO[SiH2]OC(C)O	84 ± 3	401 ± 3  (loss of formaldehyde)

**C[C@@H](Br)C[C@H](C)O**
Br.C/C=C\C(C)O	97 ± 2	221 ± 2  (loss of hydrogen bromide)
Br.C/C=C/C(C)O	90 ± 2	222 ± 2  (loss of hydrogen bromide)
Br.C=CCC(C)O	93 ± 2	224 ± 2  (loss of hydrogen bromide)
C/C=C\C(C)Br.O	60 ± 2	285 ± 2  (loss of water)
C/C=C/C(C)Br.O	55 ± 2	286 ± 2  (loss of water)
C=CCC(C)Br.O	64 ± 2	292 ± 2  (loss of water)
CC(O)CCCBr	7 ± 2	294 ± 2
CC(=O)CC(C)Br.[H][H]	87 ± 2	373 ± 2  (loss of hydrogen)